Easiest reactions found, calculated (gas phase, electronic energies; relative to separate molecules)

Reactions of C=C(F)C12[CH-][S+]1O2.O=CCP1SS1
1. F[C-]1CC(CP2SS2)OC2[S+]3OC123; ΔE = -14.7 ± 0.9 kcal/mol, activation energy 26.6 ± 0.9 kcal/mol
2. C=C(F)C1=[O+]SC1P(CC=O)S[S-]; ΔE = +19.8 ± 2.2 kcal/mol, activation energy 27.0 ± 2.2 kcal/mol
3. CC(F)(O/C=C/P1SS1)C12[CH-][S+]1O2; ΔE = -16.4 ± 0.9 kcal/mol, activation energy 35.2 ± 0.9 kcal/mol
4. C=C(F)[C@@H]1OS[C@H]1O/C=C/P1SS1; ΔE = -5.0 ± 0.9 kcal/mol, activation energy 40.8 ± 1.1 kcal/mol

Reactions of C=C(O)C(N)=O
1. C=C(O)C(=N)O; ΔE = +14.0 ± 0.4 kcal/mol, activation energy 53.6 ± 0.4 kcal/mol
2. CC(=O)C(=N)O; ΔE = +2.7 ± 0.4 kcal/mol, activation energy 54.9 ± 0.5 kcal/mol
3. NC1(O)CC1=O; ΔE = +48.0 ± 0.5 kcal/mol, activation energy 56.3 ± 0.4 kcal/mol
4. CC(=O)C(N)=O; ΔE = -8.2 ± 0.4 kcal/mol, activation energy 64.5 ± 0.4 kcal/mol